Calculated reactions (electronic energies, gas phase; closed-shell steps only; from a machine-learned potential)

product, barrier (kcal/mol)

**CC(N)(N)[C@]1(F)OC[C@]1(C)F**
CC(=N)[C@]1(F)OC[C@]1(C)F.N	59.5 ± 0.8
C[C@]1(F)C[NH2+][C@](C)(N)[C@@]1([O-])F	60.6 ± 0.8
C=C(C)F.CC(N)(N)C(=O)F	67.0 ± 0.8
C=C1COC1(F)C(C)(N)N.F	69.5 ± 0.8
CC(=N)N.C[C@]1(F)CO[C@@H]1F	73.3 ± 0.8
C/C(F)=C(\F)C(C)(N)N.C=O	75.0 ± 0.8
CC(N)(N)C(=O)C(C)(F)CF	75.7 ± 0.8
CC1=COC1(F)C(C)(N)N.F	75.9 ± 0.8

**COC[C@H]1[C@H]2[C@H](C(C)C)[C@@H]12**
COC/C=C/C=C\C(C)C	75.1 ± 2.1

**C=CC1([SiH2]C)CC1**
C=CC(C=C)[SiH2]C	60.1 ± 2.1
C=C=C(CC)[SiH2]C	63.7 ± 2.1
C=C/C(=C\C)[SiH2]C	67.3 ± 2.1
C1C[SiH2]C2(C1)CC2	75.7 ± 2.1
C=C[C@H]1CC[Si@@H]1C	79.7 ± 2.1